Isomers by computed energy, kJ/mol (gas phase, no zero-point energy; best shapes found; ±3 kJ/mol)

BC(O)(CC)[SiH2]NC=S ≈ B[C@@]1(CC)O[C@@H](N)S[SiH2]1 < CCC1=[O+]C(S)N[SiH2][BH2-]1 ≈ BC(CC)(OC=S)[SiH2]N < B[C@@]1(CC)O[C@H](S)N[SiH2]1 < BC(O)(CC)[SiH2]/N=C/S
0, 0, 32, 32, 34, 55